Loss of hydrogen bromide: 12 computed examples (electronic energies, gas phase; products apart; closed-shell steps only; machine-learned potential, ±0.6 kcal/mol)

(barrier, reaction energy; kcal/mol)
CC1(Br)CSC1(C)C | Br.CC1=CSC1(C)C | 53.7 | 24.0
C[C@H]1C[C@H]1[C@H](O)Br | Br.C[C@H]1C[C@H]1C=O | 23.4 | 9.9
BC[C@]1(Br)C[C@@H]1C | B/C=C1\CC1C.Br | 52.9 | 23.6
C[C@H]1C[C@H]1[C@H](O)Br | Br.CC1C/C1=C\O | 45.1 | 29.8
CS[C@]1(Br)C[C@H]1CBr | Br.C=C1CC1(Br)SC | 69.2 | 32.3
C=C1C[C@](C)(Br)C[C@H]1C | Br.C=C1CC(C)=CC1C | 48.2 | 20.7
CC(C)(C)C(Br)=C=CO | Br.CC(C)(C)C#CC=O | 25.9 | 11.4
CC(C)(S)Br | Br.CC(C)=S | 37.7 | 15.4
CNCC(Cl)(Br)OC | Br.CN/C=C(/Cl)OC | 37.4 | 19.0
O=C1NC(C(=S)Br)=C1O | Br.O=C1NC(=C=S)C1=O | 20.7 | 13.2
CO/C(Br)=N/C#N | Br.N#C/N=C1\CO1 | 88.5 | 35.7
CS[C@]1(Br)C[C@H]1CBr | Br.CSC1=CC1CBr | 47.9 | 39.9